Easiest reactions found, calculated (electronic energies, gas phase; products apart)

Reactions of NC1(N)C=CNCC1=O
  N.NC1=CC=NCC1=O   ΔE = +0.6 ± 0.6 kcal/mol, barrier 38.0 ± 0.6 kcal/mol
  N.N=C1C=CNCC1=O   ΔE = +11.4 ± 0.7 kcal/mol, barrier 55.3 ± 0.6 kcal/mol
  N[C@@]12C=CNC[C@]1(O)N2   ΔE = +14.9 ± 0.6 kcal/mol, barrier 63.6 ± 0.6 kcal/mol
  NC1([NH3+])[C-]=CNCC1=O   ΔE = +61.2 ± 0.6 kcal/mol, barrier 68.2 ± 0.6 kcal/mol
  NC1(N)C=CN2CC21O   ΔE = +24.4 ± 0.6 kcal/mol, barrier 69.4 ± 0.6 kcal/mol
  C=C1OC(C=N)C1(N)N   ΔE = +28.9 ± 0.6 kcal/mol, barrier 75.5 ± 2.1 kcal/mol